Easiest reactions found, calculated (gas phase, electronic energies; reactants and products apart; closed-shell steps only)

reaction, reaction energy, barrier (kJ/mol)
CSC[C@@H]1C[C@]1(N)F>>CSCC1CC1=N.F,104 ± 2,227 ± 2
CSC[C@@H]1C[C@]1(N)F>>CSCC(C)C(=N)F,-69 ± 2,286 ± 9
C=C=C(C=C=O)/C(C)=C/N>>C#CC(=C\C=O)/C(C)=C/N,-23 ± 3,166 ± 3
C=C=C(C=C=O)/C(C)=C/N>>CC1=C(C=C=O)C1(C)C=N,44 ± 3,264 ± 3
C=C=C(C=C=O)/C(C)=C/N>>C=C=C1CC(=O)C(N)C1=C,-63 ± 3,292 ± 9
C=CC(F)(F)F.CC(S)=C(N)N>>CC([S-])(CCC(F)(F)F)C(N)=[NH2+],-96 ± 4,70 ± 4
C=CC(F)(F)F.CC(S)=C(N)N>>CC(S)(CCC(F)(F)F)C(=N)N,-143 ± 4,73 ± 4
C=CC(F)(F)F.CC(S)=C(N)N>>C[C@@H](C(F)(F)F)[C@](C)([S-])C(N)=[NH2+],-84 ± 4,79 ± 4
C=CC(F)(F)F.CC(S)=C(N)N>>C[C@@H](C(F)(F)F)[C@](C)(S)C(=N)N,-115 ± 4,125 ± 4
C=CC(F)(F)F.CC(S)=C(N)N>>C=C(S)C(N)(N)CCC(F)(F)F,-82 ± 4,151 ± 4
C=CC(F)(F)F.CC(S)=C(N)N>>CC(SCCC(F)(F)F)=C(N)N,-118 ± 4,214 ± 4
C=CC(F)(F)F.CC(S)=C(N)N>>C/C(S)=C(\N)NC(C)C(F)(F)F,-80 ± 4,248 ± 4
C[C@@H]([C@H](C)ON)[C@@H](O)C=S>>C=S.C[C@H](C=O)[C@H](C)ON,89 ± 3,310 ± 9
C[C@@H]([C@H](C)ON)[C@@H](O)C=S>>CCC(C)ON.O=CC=S,81 ± 3,407 ± 3
C[C@@H](F)[C@](Cl)(C#N)CNP>>C=NP.CC(F)C(Cl)=C=N,220 ± 3,244 ± 3
C[C@@H](F)[C@](Cl)(C#N)CNP>>C/C(F)=C(\C#N)CNP.Cl,45 ± 3,270 ± 3
C[C@@H](F)[C@](Cl)(C#N)CNP>>C[C@@H](F)[C@@]1(Cl)CNPC1=N,-23 ± 3,287 ± 3
C[C@@H](F)[C@](Cl)(C#N)CNP>>CC(F)C(=C=NCl)CNP,202 ± 3,307 ± 9
C[C@@H](F)[C@](Cl)(C#N)CNP>>C=CF.N=C=C(Cl)CNP,229 ± 3,307 ± 3
C[C@@H](F)[C@](Cl)(C#N)CNP>>C[C@@H](F)[C@H](C#N)CNPCl,-119 ± 3,331 ± 3
C[C@@H](F)[C@](Cl)(C#N)CNP>>C[C@@H](F)[C@@]1(Cl)CN(P)C1=N,29 ± 3,370 ± 3
CCOC(C)C1OCCO1>>CCO/C(C)=C/OCCO,58 ± 2,296 ± 2
CCOC(C)C1OCCO1>>C=CC1OCCO1.CCO,84 ± 2,298 ± 2
CCOC(C)C1OCCO1>>CC=O.CCOC(C)C=O,36 ± 2,343 ± 2
CCOC(C)C1OCCO1>>CCOC(C)COCC=O,32 ± 2,354 ± 9
CCOC(C)C1OCCO1>>CCO[C@@H]1O[C@@H](C)O[C@@H]1C,-56 ± 2,382 ± 2
C=C=COC(O)ON>>C=CC=O.NOC=O,-92 ± 2,123 ± 2
C=C=COC(O)ON>>C=C=CO.NOC=O,12 ± 2,184 ± 2
C=C=COC(O)ON>>C#CC.NOC(=O)O,-68 ± 2,222 ± 2
C=C=COC(O)ON>>C#CCON.O=CO,16 ± 2,234 ± 2
CC[C@@H](C)[C@@](O)(/C=C/N)SC>>C=CN.CCC(C)C(=O)SC,9 ± 3,263 ± 3
CC[C@@H](C)[C@@](O)(/C=C/N)SC>>CC[C@@H](C)C(=O)[C@H](CN)SC,-39 ± 3,305 ± 4
CC[C@@H](C)[C@@](O)(/C=C/N)SC>>CCCC.CSC(=O)/C=C/N,-11 ± 3,348 ± 3
CC[C@@H](C)[C@@](O)(/C=C/N)SC>>CS[C@]1(O)C[C@@H](N)[C@@H](C)[C@H]1C,-59 ± 3,422 ± 3
CCC1(C)COO1>>C=O.CCC(C)=O,-236 ± 1,110 ± 9
CCC1(C)COO1>>C=C(CC)COO,-4 ± 1,248 ± 1
CCC1(C)COO1>>C/C=C(/C)COO,-8 ± 1,251 ± 1
CCC1(C)COO1>>CC.CC1=COO1,115 ± 1,393 ± 8
C=C[C@@]12C=NN1[C@@H](N)N2>>C=CC1=CN=NC(N)N1,-154 ± 3,68 ± 9
C=C[C@@]12C=NN1[C@@H](N)N2>>C=CC1=NN=C1.N=CN,95 ± 3,208 ± 3
C=C[C@@]12C=NN1[C@@H](N)N2>>C=CC12C=NN1C=N2.N,79 ± 3,232 ± 3
C=CC1=C[Si]1(C)C>>C=[Si](C)C=C=CC,73 ± 2,212 ± 2
C=CC1=C[Si]1(C)C>>C[Si]1(C)C2=CCC21,136 ± 2,260 ± 3
C=CC1=C[Si]1(C)C>>C=CC(=C)[Si](=C)C,47 ± 2,350 ± 9
C#CNCO.O=C1N=CCN1>>OCN=C=CC1(O)N=CCN1,-39 ± 3,142 ± 3
C#CNCO.O=C1N=CCN1>>C#CNCOC1(O)N=CCN1,9 ± 3,151 ± 3
C#CNCO.O=C1N=CCN1>>C#CNCOC(=O)/N=C\CN,4 ± 3,167 ± 3